Calculated reactions, lowest barriers found (gas phase, electronic energies; ±0.5 kcal/mol)

reaction, barrier, reaction energy (kcal/mol)
C=CCC(OC)(OC)C(C)=O>>C=CCOC(C)=C(OC)OC,51.6,27.2
C=CCC(OC)(OC)C(C)=O>>C=C1OC(C)CC1(OC)OC,53.8,-3.5
C=CCC(OC)(OC)C(C)=O>>C=C1OCCCC1(OC)OC,60.1,0.1
C=CCC(OC)(OC)C(C)=O>>COC1(OC)C=CCC1(C)O,61.8,-7.0
C=CCC(OC)(OC)C(C)=O>>COC1(OC)C=CCOC1C,73.7,3.3
C=CCC(OC)(OC)C(C)=O>>COC1(OC)CC(C)CC1=O,87.2,-17.3